[R]c1ccc[nH]1 with acetic acid (addition): calculated barriers for 6 substituents R (gas phase, no zero-point energy; relative to separate molecules; lowest routes found; from a machine-learned potential, ±0.8 kcal/mol)

R = hydroxymethyl: CC(=O)O.OCc1ccc[nH]1 → CC(=O)OC1C=C(CO)NC1

R,barrier / kcal/mol,reaction energy / kcal/mol
hydroxymethyl,38,9
dimethylphosphino,38,9
bromo,38,7
difluoromethyl,43,9
fluoromethyl,37,8
ethyl,34,7